Calculated reactions, lowest barriers found (electronic energies, gas phase; relative to separate molecules; machine-learned potential)

Reactant: C=CC(=C)C.C=C[SiH2]Cl
Product: C=C[SiH](Cl)C/C(C)=C\C
Barrier: 29.9 ± 0.6 kcal/mol
Reaction energy: -32.4 ± 0.6 kcal/mol

Reactant: C=CC(=C)C.C=C[SiH2]Cl
Product: C=C[SiH](Cl)CC=C(C)C
Barrier: 31.0 ± 0.6 kcal/mol
Reaction energy: -32.4 ± 0.6 kcal/mol

Reactant: C=CC(=C)C.C=C[SiH2]Cl
Product: C=C=C(C)CC(C)[SiH2]Cl
Barrier: 43.2 ± 0.6 kcal/mol
Reaction energy: -10.6 ± 0.6 kcal/mol

* * *

Reactant: C=CC(=C)C.Cl[SiH2]c1ccccc1
Product: CC1=CC[C@]2([SiH2]Cl)C=CC=C[C@@H]2C1
Barrier: 35.5 ± 1.1 kcal/mol
Reaction energy: -9.1 ± 0.9 kcal/mol

Reactant: C=CC(=C)C.Cl[SiH2]c1ccccc1
Product: C=C[C@]1(C)C[C@@H]2C=C[C@H]1C([SiH2]Cl)=C2
Barrier: 35.6 ± 0.9 kcal/mol
Reaction energy: 4.4 ± 0.9 kcal/mol

Reactant: C=CC(=C)C.Cl[SiH2]c1ccccc1
Product: C=C(C)[C@H]1C[C@@H]2C=C[C@@]1([SiH2]Cl)C=C2
Barrier: 36.1 ± 0.9 kcal/mol
Reaction energy: 7.9 ± 0.9 kcal/mol

Reactant: C=CC(=C)C.Cl[SiH2]c1ccccc1
Product: C=C[C@]1(C)C[C@@H]2C=C[C@@]1([SiH2]Cl)C=C2
Barrier: 36.9 ± 1.0 kcal/mol
Reaction energy: 10.6 ± 0.9 kcal/mol

Reactant: C=CC(=C)C.Cl[SiH2]c1ccccc1
Product: CC1=CC[C@H]2C=CC=C([SiH2]Cl)[C@H]2C1
Barrier: 37.5 ± 1.1 kcal/mol
Reaction energy: -11.1 ± 0.9 kcal/mol

Reactant: C=CC(=C)C.Cl[SiH2]c1ccccc1
Product: C=C[C@]1(C)C[C@@]2([SiH2]Cl)C=C[C@@H]1C=C2
Barrier: 39.5 ± 0.9 kcal/mol
Reaction energy: 9.7 ± 0.9 kcal/mol

Reactant: C=CC(=C)C.Cl[SiH2]c1ccccc1
Product: CC(C)=CC[SiH](Cl)c1ccccc1
Barrier: 47.0 ± 0.9 kcal/mol
Reaction energy: -34.1 ± 0.9 kcal/mol

Reactant: C=CC(=C)C.Cl[SiH2]c1ccccc1
Product: C=CC(=C)CC1C=C([SiH2]Cl)C=CC1
Barrier: 50.8 ± 0.9 kcal/mol
Reaction energy: 10.8 ± 0.9 kcal/mol

* * *

Reactant: C=CC(=C)C.Cl[SiH2]C1CO1
Product: C/C=C(/C)C[Si@H](Cl)[C@H]1CO1
Barrier: 30.9 ± 0.7 kcal/mol
Reaction energy: -33.4 ± 0.7 kcal/mol

Reactant: C=CC(=C)C.Cl[SiH2]C1CO1
Product: C/C=C(\C)C[Si@H](Cl)[C@H]1CO1
Barrier: 48.1 ± 0.7 kcal/mol
Reaction energy: -32.4 ± 0.7 kcal/mol

Reactant: C=CC(=C)C.Cl[SiH2]C1CO1
Product: CC(C)=CC[Si@H](Cl)[C@@H]1CO1
Barrier: 48.9 ± 0.7 kcal/mol
Reaction energy: -33.0 ± 0.7 kcal/mol

Reactant: C=CC(=C)C.Cl[SiH2]C1CO1
Product: C/C=C(\C)C[Si@H](Cl)[C@@H]1CO1
Barrier: 51.8 ± 0.7 kcal/mol
Reaction energy: -31.8 ± 0.7 kcal/mol

Reactant: C=CC(=C)C.Cl[SiH2]C1CO1
Product: C=C[C@H](C)C[Si@H](Cl)[C@@H]1CO1
Barrier: 51.9 ± 0.7 kcal/mol
Reaction energy: -27.2 ± 0.7 kcal/mol

Reactant: C=CC(=C)C.Cl[SiH2]C1CO1
Product: C=C(C)[C@H](C)[C@@]1([SiH2]Cl)CO1
Barrier: 54.1 ± 2.1 kcal/mol
Reaction energy: -24.3 ± 0.7 kcal/mol

* * *

Reactant: C=CC(=C)C.C=CC[SiH2]Cl
Product: CC1=CCC(C[SiH2]Cl)CC1
Barrier: 29.1 ± 0.7 kcal/mol
Reaction energy: -43.5 ± 0.7 kcal/mol

Reactant: C=CC(=C)C.C=CC[SiH2]Cl
Product: C=C(C)C(C)C/C=C/[SiH2]Cl
Barrier: 34.3 ± 0.7 kcal/mol
Reaction energy: -21.8 ± 0.7 kcal/mol

Reactant: C=CC(=C)C.C=CC[SiH2]Cl
Product: C=C(C)C(C)C/C=C\[SiH2]Cl
Barrier: 34.4 ± 0.7 kcal/mol
Reaction energy: -20.7 ± 0.7 kcal/mol

Reactant: C=CC(=C)C.C=CC[SiH2]Cl
Product: C=CC[SiH](Cl)CC=C(C)C
Barrier: 47.0 ± 0.7 kcal/mol
Reaction energy: -32.9 ± 0.7 kcal/mol

Reactant: C=CC(=C)C.C=CC[SiH2]Cl
Product: C=C=C(C)CC(C)C[SiH2]Cl
Barrier: 47.5 ± 0.7 kcal/mol
Reaction energy: -9.2 ± 0.7 kcal/mol

Reactant: C=CC(=C)C.C=CC[SiH2]Cl
Product: C=CC[SiH](Cl)C/C(C)=C/C
Barrier: 49.8 ± 0.7 kcal/mol
Reaction energy: -31.5 ± 0.7 kcal/mol

Reactant: C=CC(=C)C.C=CC[SiH2]Cl
Product: C=C[C@]1(C)C[Si@H](Cl)C[C@@H]1C
Barrier: 53.9 ± 0.7 kcal/mol
Reaction energy: -44.1 ± 0.7 kcal/mol